Easiest reactions found, calculated (electronic energies, gas phase; products apart; closed-shell steps only)

From NC(=O)COC(=O)/C=C/C(F)F

| product | barrier (kJ/mol) | reaction energy (kJ/mol) |
|---|---|---|
| N=C(O)COC(=O)/C=C/C(F)F | 198 ± 4 | 49 ± 4 |
| N=C1COC(O)(/C=C/C(F)F)O1 | 246 ± 4 | 97 ± 4 |
| N/C(O)=C\OC(=O)/C=C/C(F)F | 271 ± 4 | 104 ± 4 |
| O=C(/C=C/C(F)F)NC(=O)CO | 290 ± 4 | 42 ± 4 |
| NC1(O)COC(=C=CC(F)F)O1 | 297 ± 4 | 212 ± 4 |
| N=C1COC(=O)CC(C(F)F)O1 | 306 ± 4 | 65 ± 4 |
| COC(=O)/C=C/C(F)F.N=C=O | 377 ± 4 | 65 ± 4 |

From COC(=O)/C=C\CCO

| product | barrier (kJ/mol) | reaction energy (kJ/mol) |
|---|---|---|
| CO/C(O)=C/C=C\CO | 182 ± 2 | 98 ± 2 |
| C=CCC(=O)OC.C=O | 190 ± 2 | 89 ± 2 |
| CO.O=C=C/C=C\CO | 271 ± 2 | 168 ± 2 |
| COC(C=C=O)CCO | 284 ± 2 | 99 ± 2 |
| C=O.O=C=CCCCO | 286 ± 2 | 152 ± 2 |
| C=C/C=C(/OC)OCO | 309 ± 2 | 125 ± 2 |
| COC(O)=C=CCCO | 328 ± 2 | 173 ± 2 |
| COC(=O)C1CCCO1 | 329 ± 2 | -32 ± 2 |
| C/C=C\C(=O)OC.C=O | 383 ± 2 | 77 ± 2 |

From C=CC(=O)OCB(O)O

| product | barrier (kJ/mol) | reaction energy (kJ/mol) |
|---|---|---|
| C=CC1(O)OCB(O)O1 | 201 ± 3 | 64 ± 3 |
| C=CC(=O)OB(O)CO | 282 ± 3 | 36 ± 3 |
| C=C=C(O)OCB(O)O | 334 ± 3 | 190 ± 3 |

From C=CC(=O)OCOc1ccccc1

| product | barrier (kJ/mol) | reaction energy (kJ/mol) |
|---|---|---|
| C=CC(=O)C1C=CC=CC1=O.C=O | 269 ± 3 | 182 ± 2 |
| CC=C=O.O=COc1ccccc1 | 274 ± 2 | 62 ± 2 |
| C=CC(=O)OCOC1=C=CC=CC1 | 475 ± 2 | 301 ± 2 |

From C=CC(=O)OCOC(C)=O

| product | barrier (kJ/mol) | reaction energy (kJ/mol) |
|---|---|---|
| C=CC(=O)OC(C)=O.C=O | 172 ± 2 | 111 ± 2 |
| C=O.CC(=O)OCC=C=O | 266 ± 2 | 150 ± 2 |
| CC(=O)OC=O.CC=C=O | 272 ± 2 | 100 ± 2 |
| C=CC(=O)OCOC(=C)O | 316 ± 2 | 104 ± 2 |
| C=C=C(O)OCOC(C)=O | 331 ± 2 | 185 ± 2 |

From N/C=C\C(=O)OCCC(=O)O

| product | barrier (kJ/mol) | reaction energy (kJ/mol) |
|---|---|---|
| N=CC=C=O.O=C(O)CCO | 167 ± 3 | 178 ± 3 |
| C=CC(=O)O.N/C=C\C(=O)O | 189 ± 3 | 61 ± 3 |
| CCOC(=O)/C=C\N.O=C=O | 321 ± 3 | -24 ± 3 |
| N/C=C\C(=O)OCCO.[C-]#[O+] | 466 ± 3 | 117 ± 3 |

From CC#CCOC(=O)/C=C/C(F)(F)F

| product | barrier (kJ/mol) | reaction energy (kJ/mol) |
|---|---|---|
| C=C=C(C)OC(=O)/C=C/C(F)(F)F | 189 ± 4 | 10 ± 4 |
| CC#CC=O.O=C=CCC(F)(F)F | 263 ± 4 | 110 ± 4 |
| CC#CCOC(O)=C=CC(F)(F)F | 315 ± 4 | 177 ± 4 |
| CC1=C2COC(=CC1C(F)(F)F)O2 | 327 ± 4 | 221 ± 4 |

From C#CCCOC(=O)/C=C/CO

| product | barrier (kJ/mol) | reaction energy (kJ/mol) |
|---|---|---|
| C#CC=C.O=C(O)/C=C/CO | 210 ± 2 | 59 ± 2 |
| C#CCCO/C(O)=C\C1CO1 | 337 ± 2 | 162 ± 2 |
| C#CCCO.O=C=C=CCO | 343 ± 2 | 222 ± 2 |